Calculated reaction energies (gas phase, electronic energies; reactants and products apart; closed-shell steps only; ±0.7 kcal/mol)

CCC(F)/[CH:1]=C(/C(C)C)[OH:2] → CCC(F)[CH2:1]C(C(C)C)=[O:2] ([1,3] hydrogen shift): broken O2-H3; formed C1-H3; energy change -9 kcal/mol

CC[CH:1](F)/C=C(/C(C)C)[OH:2] → CC/[C:1](F)=C/C(C(C)C)=[O:2].[H:3][H:4] (loss of hydrogen): broken C1-H3, O2-H4; formed H3-H4; energy change +25 kcal/mol

CC(C)/[C:4](O)=C/[CH:3](F)[CH2:2][CH3:1] → CC(C)[CH:4](O)/C=[CH:3]\F.[CH2:1]=[CH2:2] (loss of ethylene): broken C1-H5, C2-C3; formed C4-H5; energy change +36 kcal/mol

CC[CH:1]([F:2])/[CH:3]=C(\O)C(C)C → CC[CH:1]=[C:3]=C(O)C(C)C.[FH:2] (loss of hydrogen fluoride): broken C1-F2, C3-H4; formed F2-H4; energy change +30 kcal/mol

CC(C)/C(=C/[CH:2](F)[CH2:1]C)[OH:3] → CC(C)C(/C=[CH:2]\F)=[O:3].C[CH3:1] (loss of ethane): broken C1-C2, O3-H4; formed C1-H4; energy change +17 kcal/mol

CCC(F)/C=[C:1](\[OH:2])[CH:3](C)C → CCC(F)C=[C:1]=[O:2].C[CH2:3]C (fragmentation): broken C1-C3, O2-H4; formed C3-H4; energy change +20 kcal/mol

* * *

C1=CPC(=[NH:4])C1.[S-][C:1]1=[P:3]23CN2[S+:2]13 → S=[CH:1][S:2]N1C[P:3]1/[N:4]=C1/CC=CP1 (two become one): broken C1-P3, S2-P3, N4-H5; formed C1-H5, P3-N4; energy change -18 kcal/mol

* * *

CO[SiH](O)[CH2:4][CH2:3][CH:2]=C=[CH2:1] → C([CH3:1])#[CH:2].CO[SiH](O)[CH:4]=[CH2:3] (fragmentation): broken C2-C3, C4-H5; formed C1-H5; energy change +25 kcal/mol

C=[C:1]=[CH:2]CC[SiH](OC)[OH:3] → C=[CH:1][C@H:2]1CC[Si@H](OC)[O:3]1 (rearrangement): broken O3-H4; formed C1-H4, C2-O3; energy change -16 kcal/mol

C=[C:1]=[CH:2]CC[SiH](OC)[OH:3] → C=[CH:1][C@@H:2]1CC[Si@H](OC)[O:3]1 (rearrangement): broken O3-H4; formed C1-H4, C2-O3; energy change -15 kcal/mol

C=[C:1]=[CH:2]CC[SiH](OC)[OH:3] → C=[C:1]1[CH2:2]CC[SiH](OC)[O:3]1 (rearrangement): broken O3-H4; formed C1-O3, C2-H4; energy change -24 kcal/mol

C=C=CC[CH2:1][SiH:2](OC)[OH:3] → C=C=CC[CH3:1].CO[SiH:2]=[O:3] (fragmentation): broken C1-Si2, O3-H4; formed C1-H4; energy change +39 kcal/mol

C=[C:1]=[CH:2]CC[SiH:3](O)OC → C=[C:1]1[CH2:2]CC[Si:3]1(O)OC (rearrangement): broken Si3-H4; formed C1-Si3, C2-H4; energy change -32 kcal/mol

* * *

CCC(Cl)[NH:3]N.SCO[CH:2]=[O:1] → CC[C@@H](Cl)[N:3](N)[C@@H:2](OCS)[OH:1] (addition): broken N3-H4; formed O1-H4, C2-N3; energy change +1 kcal/mol

* * *

CP[C:1](F)=[O:2].N=C[CH2:3]C(O)=[S:4] → CP[C:1](F)([OH:2])[S:4]/C(O)=[CH:3]/C=N (addition): broken C3-H5; formed C1-S4, O2-H5; energy change +2 kcal/mol

C[PH:1]C(F)=[O:2].N=CC[C:3](O)=[S:4] → C/[P:1]=C(/F)[O:2][C:3](O)(CC=N)[SH:4] (addition): broken P1-H5; formed O2-C3, H5-S4; energy change +18 kcal/mol

CP[C:1](F)=[O:2].N=CCC(=S)[OH:3] → CP[C:1](F)([OH:2])[O:3]C(=S)CC=N (addition): broken O3-H4; formed C1-O3, O2-H4; energy change +10 kcal/mol

* * *

C/C(O)=C\C1=C[CH2:1][O:2]1 → C/C(O)=C\C(C=[CH2:1])=[O:2] (ring opening): broken C1-O2; energy change -27 kcal/mol

O/C(=C/C1=[CH:2]CO1)[CH3:1] → OC(/C=C1/OC[CH2:2]1)=[CH2:1] ([1,5] hydrogen shift): broken C1-H3; formed C2-H3; energy change -5 kcal/mol

C/C([OH:1])=[CH:2]\C1=CCO1 → CC(=[O:1])[CH2:2]C1=CCO1 ([1,3] hydrogen shift): broken O1-H3; formed C2-H3; energy change -6 kcal/mol

O/C(=C/[C:2]1=CC[O:3]1)[CH3:1] → OC(C=[C:2]=CC[OH:3])=[CH2:1] (rearrangement): broken C1-H4, C2-O3; formed O3-H4; energy change +3 kcal/mol

C/C(=C\C1=[CH:2]CO1)[OH:1] → CC(/C=C1\OC[CH2:2]1)=[O:1] ([1,5] hydrogen shift): broken O1-H3; formed C2-H3; energy change -17 kcal/mol